Easiest reactions found, calculated (electronic energies, gas phase; reactants and products apart)

CC#COC(N)C1CC1

| product | barrier (kcal/mol) | reaction energy (kcal/mol) |
|---|---|---|
| CC=C=O.N=CC1CC1 | 18.2 ± 0.6 | -12.1 ± 0.7 |
| CC#CO.N=CC1CC1 | 29.1 ± 0.6 | 16.9 ± 0.6 |
| CC=C=O.NC=C1CC1 | 31.6 ± 0.6 | 1.8 ± 0.6 |

CC(C)(C)COCS

| product | barrier (kcal/mol) | reaction energy (kcal/mol) |
|---|---|---|
| C=S.CC(C)(C)CO | 40.0 ± 0.6 | 20.2 ± 0.6 |
| C=O.CC(C)(C)CS | 77.4 ± 0.6 | 12.0 ± 0.6 |
| CCC(C)(C)OCS | 91.7 ± 0.6 | 1.2 ± 0.6 |
| CC(C)(CO)CCS | 108.3 ± 2.1 | -4.8 ± 0.6 |

C#CO/C(COC)=N\C

| product | barrier (kcal/mol) | reaction energy (kcal/mol) |
|---|---|---|
| C/N=C(\C=C=O)COC | 34.2 ± 0.6 | -43.2 ± 0.6 |
| C#COC(=C)NC.C=O | 55.7 ± 0.6 | 14.3 ± 0.6 |
| CC=C=O.COCC#N | 72.5 ± 0.6 | -33.6 ± 0.6 |

O=NC1C2=C1CNCC2

| product | barrier (kcal/mol) | reaction energy (kcal/mol) |
|---|---|---|
| [O-][N+]1=CC2=C1CNCC2 | 23.7 ± 2.1 | -4.7 ± 0.7 |
| O/N=C\C1=C=CNCC1 | 40.3 ± 0.6 | -25.4 ± 0.7 |
| C=C1C(=C)C1N=O.C=N | 42.8 ± 0.6 | 23.7 ± 0.7 |
| [O-]/[NH+]=C1C2=C/1CNCC2 | 52.3 ± 0.6 | 8.9 ± 0.6 |
| [O-]NC1C2=C1CC[NH+]=C2 | 54.8 ± 2.2 | 21.8 ± 2.3 |

C/C=C(\O)[SiH3].CSC1=N[SiH2]1

| product | barrier (kcal/mol) | reaction energy (kcal/mol) |
|---|---|---|
| C/C=C(/[SiH3])O[SiH2]/N=C/SC | 8.6 ± 0.7 | -67.9 ± 0.7 |

C[C@H]1N[C@@H](N)C[C@@H]1/C=N/O

| product | barrier (kcal/mol) | reaction energy (kcal/mol) |
|---|---|---|
| C[C@@H](N)[C@@H](/C=N/O)CC=N | 53.0 ± 0.7 | 10.9 ± 0.7 |
| C[C@H]1N=CC[C@@H]1/C=N/O.N | 55.7 ± 0.7 | 8.8 ± 0.7 |
| C[C@H]1N[C@@H](N)C[C@@H]1C#N.O | 61.7 ± 0.8 | -32.0 ± 0.7 |

C#CSC1=NN(O)N1.CC(=C=S)CN

| product | barrier (kcal/mol) | reaction energy (kcal/mol) |
|---|---|---|
| C=C(CN)C(=S)C(=C)SC1=NN(O)N1 | 30.8 ± 1.0 | -45.7 ± 1.0 |

NCc1cc[nH]c(=O)c1

| product | barrier (kcal/mol) | reaction energy (kcal/mol) |
|---|---|---|
| NCc1ccnc(O)c1 | 37.6 ± 0.6 | 0.1 ± 0.6 |
| C=N.O=c1cccc[nH]1 | 108.4 ± 0.6 | 24.2 ± 0.6 |
| NCC1C=CNC1=C=O | 122.3 ± 2.1 | 50.8 ± 0.6 |